Calculated reaction path (electronic energies, gas phase; ±1.4 kcal/mol)

C[C@H]1C=C=N[C@@H](Cl)SC1 → C[C@@H]1CS[C@H](Cl)[C@H]1C#N ([1,3] shift of a group)

17
reactant, positions in Å
C 0.818 -1.868 1.132
C 0.767 -0.610 0.274
C 0.088 -0.917 -1.060
C -0.063 0.158 -1.789
N -0.056 1.351 -2.089
C -0.821 2.173 -1.152
Cl -2.532 1.652 -1.009
S 0.045 2.209 0.434
C -0.021 0.480 1.022
H 1.304 -1.668 2.087
H 1.370 -2.656 0.624
H -0.190 -2.233 1.334
H 1.783 -0.250 0.098
H -0.382 -1.864 -1.269
H -0.845 3.198 -1.504
H -1.070 0.190 1.099
H 0.372 0.585 2.036

17
transition state, 33 kcal/mol above the reactant
C 0.725 -1.884 1.098
C 0.722 -0.587 0.300
C 0.131 -0.815 -1.069
C 0.248 0.163 -2.021
N 0.339 1.133 -2.683
C -1.008 2.336 -0.796
Cl -2.455 1.435 -0.808
S 0.112 2.212 0.501
C -0.031 0.489 1.082
H 1.197 -1.744 2.069
H 1.265 -2.664 0.563
H -0.297 -2.233 1.264
H 1.752 -0.238 0.168
H -0.427 -1.713 -1.290
H -1.000 3.247 -1.369
H -1.089 0.244 1.168
H 0.383 0.548 2.090

17
product, -43 kcal/mol relative to the reactant
C 0.666 -1.766 0.533
C 0.615 -0.256 0.369
C -0.203 0.167 -0.879
C 0.665 0.346 -2.042
N 1.362 0.491 -2.953
C -0.990 1.469 -0.573
Cl -2.748 1.080 -0.470
S -0.351 2.134 0.960
C -0.013 0.465 1.556
H 1.253 -2.039 1.408
H 1.125 -2.234 -0.337
H -0.338 -2.174 0.653
H 1.626 0.135 0.249
H -0.923 -0.612 -1.126
H -0.901 2.211 -1.358
H -0.943 -0.009 1.872
H 0.665 0.521 2.405

Bond lengths, start to saddle to product (Å; atoms in order): N5–C6 1.46, 2.61, 3.49; C3–C6 3.22, 3.36, 1.55